Calculated reactions and barriers (gas phase, electronic energies; reactants and products apart; closed-shell steps only; ±0.03 eV)

reactant: ClCCC(Cl)=[NH:2].N=C1CS[BH:1]1
product: N=C1CS[BH-:1]1/[NH+:2]=C(/Cl)CCCl
bonds: formed B1–N2
barrier: 0.95 eV
reaction energy: -0.79 eV

* * *

reactant: CCC(C)(CO)[NH:2]/C=[CH:1]\CC
product: CCC(C)(CO)/[N:2]=C/[CH2:1]CC
bonds: broken N2–H3; formed C1–H3
barrier: 3.37 eV
reaction energy: -0.06 eV

reactant: CC/C=C\N[C:1](C)(CC)[CH2:2][OH:3]
product: CC/C=C\N[CH:1](C)CC.[CH2:2]=[O:3]
bonds: broken C1–C2, O3–H4; formed C1–H4
barrier: 4.48 eV
reaction energy: 0.93 eV